Loss of acetaldehyde: 6 computed examples (gas phase, electronic energies; reactants and products apart; closed-shell steps only; machine-learned potential)

(barrier, reaction energy; kcal/mol)
- CC(=O)N(C)C → C=NC.CC=O: 90.3 ± 0.4, 37.5 ± 0.4
- CC(O)ON=C=S → CC=O.O=NC=S: 58.7 ± 0.6, 36.3 ± 2.1
- CSC(C)=O → C=S.CC=O: 121.0 ± 0.3, 40.0 ± 0.3
- CC(=O)C(=O)O.NN → CC=O.NN.O=C=O: 38.9 ± 0.6, -4.3 ± 0.6
- CC(C)(C)CC=O → C=C(C)C.CC=O: 86.4 ± 0.3, 21.8 ± 0.3
- CC(=O)C(C)(C)C → C=C(C)C.CC=O: 84.7 ± 0.3, 28.2 ± 0.3